Easiest computed reactions found for CS(=O)(=O)CN=C=O, by partner (gas phase, no zero-point energy; reactants and products apart; closed-shell steps only; from a machine-learned potential)

| partner | products | barrier (kJ/mol) | reaction energy (kJ/mol) |
|---|---|---|---|
| formaldehyde oxide | CS(=O)(=O)C/N=C1/OCOO1 | 5 ± 3 | -176 ± 3 |
| ozone | CS(=O)(=O)C(N=C=O)OOO | 102 ± 9 | -186 ± 4 |
| hydrogen fluoride | CS(=O)(=O)CNC(=O)F | 132 ± 3 | -79 ± 3 |
| phosphaethene | CPOS(C)(=O)=CN=C=O | 162 ± 3 | 51 ± 3 |
| 1,3-butadiene | C=CCCC(=O)/N=C\S(C)(=O)=O | 170 ± 4 | -25 ± 4 |
| hydrogen sulfide | C.O=C=NCS(=O)(=O)S | 319 ± 9 | 4 ± 3 |